Computed reactant, transition state and product (electronic energies, gas phase; machine-learned potential, ±3 kJ/mol)

CCC(P)O/C(C)=C(/C)N → C/C(N)=C(\C)OC=P.CC (loss of ethane)

26
reactant, positions in Å
C -2.916 0.254 -0.505
C -1.726 -0.255 -1.305
C -0.480 0.618 -1.219
P -0.593 2.372 -1.851
O -0.061 0.724 0.147
C 1.166 0.126 0.434
C 2.350 0.807 -0.168
C 1.153 -0.878 1.326
C 2.364 -1.590 1.836
N -0.038 -1.277 1.952
H -2.638 0.439 0.532
H -3.304 1.184 -0.914
H -3.723 -0.476 -0.516
H -1.441 -1.248 -0.949
H -1.997 -0.362 -2.357
H 0.308 0.133 -1.801
H -1.440 2.110 -2.955
H -1.654 2.780 -1.016
H 3.282 0.318 0.102
H 2.291 0.826 -1.257
H 2.394 1.844 0.167
H 2.262 -2.665 1.675
H 3.276 -1.267 1.345
H 2.467 -1.429 2.909
H -0.113 -2.275 2.067
H -0.855 -0.892 1.505

26
transition state, 372 kJ/mol above the reactant
C -3.020 0.289 -0.664
C -1.904 -0.331 -1.459
C -0.228 0.828 -1.336
P -0.263 2.515 -2.110
O -0.078 0.704 0.038
C 1.149 0.136 0.422
C 2.359 0.865 -0.058
C 1.077 -0.875 1.300
C 2.262 -1.542 1.925
N -0.151 -1.315 1.814
H -2.736 0.416 0.379
H -3.279 1.272 -1.066
H -3.919 -0.328 -0.709
H -1.412 -1.186 -1.011
H -2.117 -0.485 -2.515
H 0.343 0.126 -1.937
H -1.315 1.045 -1.800
H -0.975 3.044 -1.002
H 3.269 0.431 0.343
H 2.434 0.858 -1.146
H 2.307 1.911 0.246
H 2.186 -2.625 1.808
H 3.198 -1.226 1.482
H 2.288 -1.330 2.994
H -0.198 -2.312 1.950
H -0.945 -0.966 1.302

26
product, +60 kJ/mol relative to the reactant
C -3.371 0.210 -0.496
C -2.777 -1.011 -1.181
C 0.459 1.430 -1.346
P -0.595 2.448 -2.176
O 0.576 1.323 -0.006
C 1.632 0.500 0.441
C 2.973 1.139 0.320
C 1.280 -0.662 1.007
C 2.245 -1.639 1.596
N -0.061 -1.013 1.178
H -2.831 0.466 0.417
H -3.336 1.080 -1.149
H -4.412 0.040 -0.221
H -2.790 -1.881 -0.525
H -3.337 -1.267 -2.080
H 1.116 0.768 -1.908
H -1.745 -0.831 -1.483
H -1.150 3.030 -1.007
H 3.762 0.496 0.696
H 3.199 1.380 -0.720
H 2.994 2.073 0.882
H 2.091 -2.626 1.156
H 3.278 -1.356 1.427
H 2.076 -1.728 2.670
H -0.242 -1.996 1.054
H -0.702 -0.449 0.642

Changing bonds at start, saddle and product (Å; atoms numbered as listed): C2–C3 1.52, 2.04, 4.06; P4–H17 1.42, 1.83, 3.54; C2–H17 2.90, 1.54, 1.09